Calculated reaction energies (electronic energies, gas phase; relative to separate molecules; products apart, ions in contact; closed-shell steps only; from a machine-learned potential)

C=N[C:1](C(CC)=[NH:3])=[C:2]=C=O>>C=N[C:1]1([CH:2]=C=O)C(CC)=[N:3]1
broken N3–H4; formed C1–N3, C2–H4
ΔE 0.40 ± 0.03 eV

CC[C:3]([C:2](=C=C=O)N=[CH2:1])=[NH:4]>>CC[C:3]#[N:4].O=C=C=[C:2]=N[CH3:1]
broken C2–C3, N4–H5; formed C1–H5
ΔE -0.21 ± 0.03 eV

C=N[C:1](=C=[C:2]=O)[C:3](=N)[CH2:4]C>>C=N[C:1]#C[CH:2]=O.C[CH:4]=[C:3]=N
broken C1–C3, C4–H5; formed C2–H5
ΔE 1.93 ± 0.03 eV


C=NC([SiH3])([C:2]#[CH:1])/[C:3](C)=C(/C)[SH:4]>>C=N[C@]1([SiH3])[C:2](=[CH2:1])[C@@:3]1(C)C(C)=[S:4]
broken S4–H5; formed C1–H5, C2–C3
ΔE -0.17 ± 0.03 eV

C=NC([SiH3])([C:2]#[CH:1])/[C:3](C)=C(/C)[SH:4]>>C=N[C@]1([SiH3])[C:2](=[CH2:1])[C@:3]1(C)C(C)=[S:4]
broken S4–H5; formed C1–H5, C2–C3
ΔE -0.17 ± 0.03 eV


CC(=O)O[C:1]1([Br:2])C[NH:3]1>>CC(=O)O[C:1]1=[N:3]C1.[BrH:2]
broken C1–Br2, N3–H4; formed Br2–H4
ΔE 1.12 ± 0.02 eV

CC(=[O:1])[O:2][C:3]1(Br)C[NH:4]1>>Br[C:3]1=[N:4]C1.CC([OH:1])=[O:2]
broken O2–C3, N4–H5; formed O1–H5
ΔE 0.88 ± 0.02 eV

C[C:1](=O)[O:2][C:3]1(Br)C[NH:4]1>>C[C:1](=O)[NH:4]C[C:3](Br)=[O:2]
broken C1–O2, C3–N4; formed C1–N4
ΔE -1.55 ± 0.02 eV

CC(=[O:1])[O:2][C:3]1(Br)[CH2:4][NH:5]1>>CC([O:1][CH2:4][C:3](Br)=[NH:5])=[O:2]
broken O2–C3, C4–N5; formed O1–C4
ΔE -1.00 ± 0.02 eV

CC(=O)O[C:1]1([Br:2])[CH2:3][NH:4]1>>CC(=O)O[C:1]([CH2:3][Br:2])=[NH:4]
broken C1–Br2, C3–N4; formed Br2–C3
ΔE -1.05 ± 0.02 eV

CC(=O)O[C:1]1(Br)[CH2:2][NH:3]1>>CC(=O)O/[C:1](Br)=[N:3]\[CH3:2]
broken C1–C2, N3–H4; formed C2–H4
ΔE -0.57 ± 0.02 eV


C1=C2[CH2:1][NH:2][CH2:3][CH:4]12>>C1=[CH:4]C1=[CH2:1].[NH:2]=[CH2:3]
broken C1–N2, C3–C4
ΔE 0.95 ± 0.02 eV

C1=[C:1]2C1C[NH:3][CH2:2]2>>C1=[CH:1]C1C[N:3]=[CH2:2]
broken C1–C2, N3–H4; formed C1–H4
ΔE -0.04 ± 0.02 eV

C12=[CH:1]C1[CH2:4][NH:3][CH2:2]2>>C1(=[CH2:2])C([CH:4]=[NH:3])[CH2:1]1
broken C2–N3, C4–H5; formed C1–H5
ΔE -1.15 ± 0.02 eV

C1N[CH2:3]C2[CH:1]=[C:2]12>>C1N[C@H:3]2[C@@H]3[C@H:1]2[C@H:2]13
broken C3–H4; formed C1–C3, C2–H4
ΔE -0.97 ± 0.02 eV


CN(C)[CH2:1]Cl.OC=[C:3]=CC=[O:2]>>CN(C)[CH:1](Cl)[O:2]/C=C\[CH:3]=C/O
broken C1–H4; formed C1–O2, H4–C3
ΔE -1.16 ± 0.03 eV

CN(C)[CH2:1]Cl.O=CC=[C:2]=CO>>C[N+](C)=[CH:1]Cl.[O-]/C=C\[CH:2]=C/O
broken C1–H3; formed H3–C2
ΔE 1.13 ± 0.09 eV


ClC1=[C:3](C#[N:4])[CH:2]1C=[CH2:1]>>ClC1=[C:3]=C=[N:4][CH2:1]C=[CH:2]1
broken C2–C3; formed C1–N4
ΔE 0.55 ± 0.03 eV

C=C[CH:1]1C(Cl)=C1C#[N:2]>>C=C[C:1]1=C(Cl)C1=C=[NH:2]
broken C1–H3; formed N2–H3
ΔE 1.36 ± 0.02 eV


O=C=NCC1C[NH:1]N1[SH:2]>>O=C=NCC1C[NH2+:1]N1[S-:2]
broken S2–H3; formed N1–H3
ΔE 0.88 ± 0.03 eV

O=C=NCC1C[NH:1][N:2]1[SH:3]>>O=C=NCC1C[N:1]=[N:2]1.[SH2:3]
broken N1–H4, N2–S3; formed S3–H4
ΔE 0.31 ± 0.03 eV

O=C=[N:1][CH2:2][CH:3]1CN[N:4]1S>>O=C=[N:1][CH:3]1CN[N:4](S)[CH2:2]1
broken N1–C2, C3–N4; formed N1–C3, C2–N4
ΔE -0.58 ± 0.03 eV


C[C@H](CC[SH:3])[C@@](C)(O)[C:2](P)=[CH2:1]>>C[C@@H]1CC[S:3][CH2:1][C@@H:2](P)[C@]1(C)O
broken S3–H4; formed C1–S3, C2–H4
ΔE -0.70 ± 0.03 eV

C[C@H](CCS)[C@@](C)(O)C(=[CH2:1])[PH2:2]>>C[C@H](CCS)[C@@](C)(O)C([CH3:1])=[PH:2]
broken P2–H3; formed C1–H3
ΔE -0.08 ± 0.03 eV

C[C@@H]([C@@](C)(O)[C:2](P)=[CH2:1])[CH2:3]CS>>C[C@H]1[C@@](C)(O)[C@:2](P)([CH3:1])[C@@H:3]1CS
broken C3–H4; formed C1–H4, C2–C3
ΔE -0.10 ± 0.03 eV

C=C(P)[C@](C)(O)[C@H](C)[CH2:1][CH2:2][SH:3]>>C=C(P)[C@](C)(O)[C@H](C)[CH:1]=[CH2:2].[SH2:3]
broken C1–H4, C2–S3; formed S3–H4
ΔE 0.89 ± 0.03 eV

C=C(P)[C@:1](C)([OH:2])[C@H:3](C)CCS>>C=C(P)[C:1](C)=[O:2].C[CH2:3]CCS
broken C1–C3, O2–H4; formed C3–H4
ΔE 0.32 ± 0.03 eV

C=C(P)[C@:1]([C@H](C)CCS)([CH3:2])[OH:3]>>C=C(P)[C:1](C(C)CCS)=[O:3].[CH4:2]
broken C1–C2, O3–H4; formed C2–H4
ΔE 0.21 ± 0.03 eV